Calculated reactions, lowest barriers found (gas phase, electronic energies; products apart; closed-shell steps only)

C=C1CCNC=N1
1. CC1=NC=NCC1; activation energy 64.2 ± 0.5 kcal/mol, energy change -0.5 ± 0.5 kcal/mol
2. C=C1[CH-]C[NH2+]C=N1; activation energy 79.5 ± 0.5 kcal/mol, energy change 73.7 ± 0.5 kcal/mol
3. C1N=C2CC2CN1; activation energy 84.7 ± 2.1 kcal/mol, energy change 45.6 ± 0.5 kcal/mol
4. C=C1CC=[NH+]C[N-]1; activation energy 93.2 ± 2.1 kcal/mol, energy change 53.2 ± 0.5 kcal/mol

---

N=C1CCCP2CCC12
1. N/C1=C\CC/P=C/CC1; activation energy 51.4 ± 0.6 kcal/mol, energy change 28.4 ± 0.6 kcal/mol
2. N#CCCCP1CCC1; activation energy 95.6 ± 0.7 kcal/mol, energy change 2.0 ± 0.6 kcal/mol
3. CCCP1CCC1C#N; activation energy 98.1 ± 0.6 kcal/mol, energy change -0.4 ± 0.6 kcal/mol

---

C=C(C)C1(N)CCCC1
1. CC1(C)NC12CCCC2; activation energy 74.5 ± 0.6 kcal/mol, energy change 6.8 ± 0.6 kcal/mol
2. C=C(C)C(=N)CCCC; activation energy 97.3 ± 0.6 kcal/mol, energy change 6.1 ± 0.6 kcal/mol

---

CN=C=C1PC(=C=O)N1F
1. C/N=C(\F)C1=NC(=C=O)P1; activation energy 8.7 ± 0.7 kcal/mol, energy change -67.0 ± 0.7 kcal/mol

---

CC1CCN(S)C1=C=C=O
1. CC1CCN([S-])/C1=C/C#[O+]; activation energy 3.0 ± 0.7 kcal/mol, energy change -12.8 ± 0.7 kcal/mol
2. CC1CCN=C1C(S)=C=O; activation energy 40.4 ± 0.7 kcal/mol, energy change -17.1 ± 0.7 kcal/mol
3. C=CCCN(S)C#CC=O; activation energy 69.1 ± 0.7 kcal/mol, energy change 41.0 ± 0.7 kcal/mol

---

CC(C)(Cl)C(C)(S)Cl
1. CC(=S)C(C)(C)Cl.Cl; activation energy 43.1 ± 0.6 kcal/mol, energy change 12.8 ± 0.6 kcal/mol
2. C=C(S)C(C)(C)Cl.Cl; activation energy 46.7 ± 0.6 kcal/mol, energy change 16.2 ± 0.6 kcal/mol
3. CC(C)(S)C(C)(Cl)Cl; activation energy 48.1 ± 0.6 kcal/mol, energy change 0.9 ± 0.6 kcal/mol
4. C=C(C)C(C)(S)Cl.Cl; activation energy 51.6 ± 0.6 kcal/mol, energy change 19.7 ± 0.6 kcal/mol
5. C=C(Cl)C(C)(C)Cl.S; activation energy 69.2 ± 2.1 kcal/mol, energy change 20.1 ± 0.6 kcal/mol
6. CC(=S)Cl.CC(C)Cl; activation energy 81.2 ± 0.6 kcal/mol, energy change 16.9 ± 0.6 kcal/mol